Easiest reactions found, calculated (gas phase, no zero-point energy; relative to separate molecules; products apart, ions in contact; closed-shell steps only; from a machine-learned potential)

CC(O)=C=CC(=O)N=O

| product | barrier (eV) | reaction energy (eV) |
|---|---|---|
| C#CC(C)(O)ON=C=O | 1.09 ± 0.09 | -0.32 ± 0.09 |
| CC(=O)/C=C\C(=O)N=O | 2.10 ± 0.09 | -0.85 ± 0.09 |
| CC(O)=C=C=C([O-])[NH+]=O | 2.11 ± 0.09 | 0.58 ± 0.09 |
| CC(O)=C=C=C(O)N=O | 3.04 ± 0.09 | 0.20 ± 0.09 |

CCC/C=C/C(C)CS

| product | barrier (eV) | reaction energy (eV) |
|---|---|---|
| C/C=C/CCCC.C=S | 1.94 ± 0.03 | 1.23 ± 0.03 |
| CCCC[C@H]1SC[C@H]1C | 2.48 ± 0.09 | -0.07 ± 0.03 |
| CCC[C@H]1C[C@@H](C)CS1 | 2.52 ± 0.09 | -0.82 ± 0.03 |
| C=C.C=CCC(C)CS | 2.79 ± 0.03 | 1.22 ± 0.03 |
| C=C(C)/C=C/CCC.S | 3.10 ± 0.03 | 0.68 ± 0.03 |

C[C@H]1CC[C@@H](F)O1

| product | barrier (eV) | reaction energy (eV) |
|---|---|---|
| CC1CC=CO1.F | 2.28 ± 0.02 | 0.89 ± 0.02 |
| C=CCCC(O)F | 2.93 ± 0.02 | 0.57 ± 0.02 |
| CC(F)CCC=O | 3.35 ± 0.02 | 0.30 ± 0.02 |
| C1C[C@@H]2C[C@H]1O2.F | 3.58 ± 0.02 | 1.56 ± 0.02 |
| C/C=C/CC(O)F | 3.66 ± 0.02 | 0.44 ± 0.02 |
| C/C=C\CC(O)F | 3.70 ± 0.02 | 0.49 ± 0.02 |
| CCCCC(=O)F | 3.83 ± 0.09 | -0.39 ± 0.02 |
| CC(O)C/C=C\F | 4.00 ± 0.02 | 0.86 ± 0.02 |

CCN(N)C(C)(O)C(N)=O

| product | barrier (eV) | reaction energy (eV) |
|---|---|---|
| CCN(N)C(C)(O)C(=N)O | 2.33 ± 0.03 | 0.80 ± 0.03 |
| C=C(O)C(N)=O.CCNN | 3.19 ± 0.03 | 1.05 ± 0.03 |
| C=C.CC(O)(NN)C(N)=O | 3.34 ± 0.03 | 0.89 ± 0.03 |
| C/C=N/C(C)(O)C(N)=O.N | 3.39 ± 0.03 | -0.61 ± 0.03 |
| C.CCN(N)C(=O)C(N)=O | 3.44 ± 0.03 | -0.01 ± 0.03 |
| CCN(N)C(C)O.N=C=O | 4.44 ± 0.03 | 0.89 ± 0.03 |

CCN(CCO)C(O)O

| product | barrier (eV) | reaction energy (eV) |
|---|---|---|
| CCNCCO.O=CO | 1.49 ± 0.03 | 0.06 ± 0.03 |
| CCN(C=O)CCO.O | 1.50 ± 0.03 | -0.33 ± 0.03 |
| C=O.CCN(C)C(O)O | 4.14 ± 0.03 | 0.89 ± 0.03 |
| O.OC(O)N1CCCC1 | 4.59 ± 0.03 | -0.23 ± 0.03 |

COC(N)C(=O)P

| product | barrier (eV) | reaction energy (eV) |
|---|---|---|
| COC(N)C(O)=P | 2.15 ± 0.02 | 0.19 ± 0.02 |
| COC=N.P.[C-]#[O+] | 2.43 ± 0.02 | 0.54 ± 0.02 |
| CO[C@H](N)[C@H]1OP1 | 2.93 ± 0.09 | 0.27 ± 0.02 |
| COC(N)OC=P | 3.03 ± 0.09 | 0.36 ± 0.02 |

N#CN1CONC1F

| product | barrier (eV) | reaction energy (eV) |
|---|---|---|
| F.N#CN1C=NOC1 | 1.86 ± 0.02 | 0.19 ± 0.02 |
| C=NC#N.[O-]/[NH+]=C\F | 1.90 ± 0.03 | 1.68 ± 0.02 |
| C=O.N#C/N=C(/N)F | 2.76 ± 0.03 | -1.24 ± 0.02 |
| FC1N=C=NCON1 | 2.78 ± 0.03 | 0.98 ± 0.02 |

NO/C=C/[C@H]1C[C@@H]1F

| product | barrier (eV) | reaction energy (eV) |
|---|---|---|
| NOC/C=C\C=C\F | 2.48 ± 0.03 | -0.32 ± 0.02 |
| C=C(F)/C=C\CON | 2.50 ± 0.02 | -0.39 ± 0.02 |
| NO/C=C/C/C=C/F | 2.73 ± 0.02 | -0.29 ± 0.02 |
| N.O=C=C[C@H]1C[C@@H]1F | 3.29 ± 0.03 | -1.35 ± 0.02 |
| F.NO/C=C/C1=CC1 | 3.38 ± 0.02 | 1.26 ± 0.03 |

N/C=N/C(N)(Cl)N=O

| product | barrier (eV) | reaction energy (eV) |
|---|---|---|
| N/C(N=O)=N/C(N)Cl | 0.61 ± 0.02 | 0.20 ± 0.09 |
| N/C=N\C(N)=[N+]=O.[Cl-] | 0.70 ± 0.02 | 0.14 ± 0.02 |
| Cl.N=C(N=O)/N=C/N | 0.90 ± 0.02 | 0.60 ± 0.09 |
| N/C(Cl)=N/C(N)N=O | 1.13 ± 0.09 | 0.13 ± 0.02 |

CO/C(C#N)=C/C(O)C(C)C

| product | barrier (eV) | reaction energy (eV) |
|---|---|---|
| COC(=C=N)/C=C(/O)C(C)C | 2.80 ± 0.03 | 1.14 ± 0.03 |
| COC1=CC(C(C)C)OC1=N | 2.84 ± 0.03 | -0.43 ± 0.03 |
| C=C(C#N)OC.CC(C)C=O | 3.14 ± 0.09 | 0.66 ± 0.03 |
| C=O.CC(C)C(O)C=C=C=N | 3.32 ± 0.03 | 2.15 ± 0.03 |
| CC(C)C(O)C#CC#N.CO | 3.39 ± 0.03 | 1.39 ± 0.03 |
| CC(C)[C@H](O)[C@H]1CO[C@@H]1C#N | 3.80 ± 0.09 | 0.19 ± 0.03 |

CNOC(C)O.OCOC=S

| product | barrier (eV) | reaction energy (eV) |
|---|---|---|
| CC(O)ON(C)C=S.OCO | 1.75 ± 0.03 | -0.20 ± 0.03 |
| CNOC(C)OSCOCO | 3.06 ± 0.03 | 0.38 ± 0.03 |

BCO[C@H]1C(C)(C)[C@@]1(B)O

| product | barrier (eV) | reaction energy (eV) |
|---|---|---|
| BCOC(B)C(O)=C(C)C | 0.43 ± 0.03 | -0.41 ± 0.03 |